Lowest calculated barriers found (gas phase, electronic energies; products apart; closed-shell steps only; machine-learned potential)

reaction, barrier, reaction energy (kcal/mol)
CCC1(CC)CCC1C>>C=CCCC(CC)CC  66 ± 2  0 ± 1
CCC1(CC)CCC1C>>C=CC(CC)(CC)CC  72 ± 2  -1 ± 1
C=C/C=C(\O)[SiH2]CCCl>>C/C=C\C(=O)[SiH2]CCCl  27 ± 1  -1 ± 1
C=C/C=C(\O)[SiH2]CCCl>>C/C=C/C(=O)[SiH2]CCCl  59 ± 1  -5 ± 1
C=C/C=C(\O)[SiH2]CCCl>>C=C/C=C(\O)[SiH2]C=C.Cl  61 ± 1  21 ± 1
C=C/C=C(\O)[SiH2]CCCl>>OC1([SiH2]CCCl)C=CC1  63 ± 1  18 ± 1
C=C/C=C(\O)[SiH2]CCCl>>C/C=C\C(O)=[SiH]\CCCl  64 ± 1  25 ± 1
C=C/C=C(\O)[SiH2]CCCl>>C/C=C/C(O)=[SiH]/CCCl  78 ± 1  23 ± 1